Isomers, calculated energies in kcal/mol (gas phase, no zero-point energy; best shapes found; from a machine-learned potential, ±0.6 kcal/mol)

CC(C)C1=C(C=O)CC1=O  0
C#CC(C(=O)CO)=C(C)C  16
CC(C)C1=C=COCC1=O  38

NC(=S)C1(Cl)CC=CN1  0
N[C@@H]1S[C@H]2C=N[C@]1(Cl)C2  4
N=CC1CC(Cl)=C(N)S1  8
N=C(S)C1(Cl)CC=CN1  10
N[C@@H]1S[C@H]2C=C[C@]1(Cl)N2  14
C=C/C=[NH+]\C(Cl)=C(\N)[S-]  26
N[C@@]1(S)[C@@H]2C=N[C@@]1(Cl)C2  35
C=C/C=[NH+]\C(Cl)=C(/N)[S-]  37

O=C1CC(/C=N/O)BS1  0
O=C1CC2(/C=N/O)[BH2-][S+]12  35
O=N/C=C1/[BH2-][SH+]C(=O)C1  56

N#CC/N=C(/N)PC=O  0
N#C/C=N/C(N)=P\CO  15
N#C/C=N/C1(N)OCP1  17